Calculated reactions, lowest barriers found (electronic energies, gas phase; reactants and products apart; closed-shell steps only; from a machine-learned potential)

Reactant: [N-]=[N+]=NC(=O)/C=C/CF
Product: N#N.O=C=N/C=C/CF
Barrier: 133 ± 3 kJ/mol
Reaction energy: -222 ± 3 kJ/mol

Reactant: [N-]=[N+]=NC(=O)/C=C/CF
Product: [N-]=[N+]=NC(C=C=O)CF
Barrier: 179 ± 3 kJ/mol
Reaction energy: +75 ± 3 kJ/mol

Reactant: [N-]=[N+]=NC(=O)/C=C/CF
Product: [N-]=[N+]=N/C(O)=C/C=C/F
Barrier: 307 ± 3 kJ/mol
Reaction energy: +72 ± 3 kJ/mol

Reactant: CC#CCC(=O)F
Product: CC#CC=C=O.F
Barrier: 254 ± 2 kJ/mol
Reaction energy: +118 ± 2 kJ/mol

Reactant: CC#CCC(=O)F
Product: C=C=C1CC1(O)F
Barrier: 288 ± 2 kJ/mol
Reaction energy: +185 ± 2 kJ/mol

Reactant: CC#CCC(=O)F
Product: CC1=CC1C(=O)F
Barrier: 293 ± 2 kJ/mol
Reaction energy: +57 ± 2 kJ/mol

Reactant: CC#CCC(=O)F
Product: C=C=C(C)F.[C-]#[O+]
Barrier: 305 ± 2 kJ/mol
Reaction energy: +91 ± 2 kJ/mol

Reactant: CC#CCC(=O)F
Product: CC#C/C=C(/O)F
Barrier: 309 ± 2 kJ/mol
Reaction energy: +81 ± 2 kJ/mol

Reactant: CC#CCC(=O)F
Product: C=C=C(C)C(=O)F
Barrier: 324 ± 2 kJ/mol
Reaction energy: -8 ± 2 kJ/mol

Reactant: CC#CCC(=O)F
Product: CC#C/C=C(\O)F
Barrier: 326 ± 2 kJ/mol
Reaction energy: +67 ± 2 kJ/mol

Reactant: CC#CCC(=O)F
Product: Cc1ccc(F)o1
Barrier: 329 ± 2 kJ/mol
Reaction energy: -50 ± 2 kJ/mol

Reactant: CC#CCC(=O)F
Product: C=C=C=CC(=O)F.[H][H]
Barrier: 368 ± 2 kJ/mol
Reaction energy: +187 ± 2 kJ/mol

Reactant: CC#CCC(=O)F
Product: CC1=C=CC(F)O1
Barrier: 369 ± 2 kJ/mol
Reaction energy: +226 ± 2 kJ/mol

Reactant: CC#CCC(=O)F
Product: C=C=C=C.O=CF
Barrier: 373 ± 2 kJ/mol
Reaction energy: +166 ± 2 kJ/mol

Reactant: CC#CCC(=O)F
Product: CC#CCF.[C-]#[O+]
Barrier: 396 ± 2 kJ/mol
Reaction energy: +89 ± 2 kJ/mol

Reactant: C=CC/C=C/C=[N+]=[N-]
Product: C=CCC1C=CN=N1
Barrier: 100 ± 2 kJ/mol
Reaction energy: -50 ± 2 kJ/mol

Reactant: C=CC/C=C/C=[N+]=[N-]
Product: C=CCC=C=CN=N
Barrier: 244 ± 2 kJ/mol
Reaction energy: +88 ± 2 kJ/mol

Reactant: C=P.O=CCF
Product: CPO/C=C/F
Barrier: 102 ± 2 kJ/mol
Reaction energy: -105 ± 2 kJ/mol

Reactant: C=P.O=CCF
Product: CPO/C=C\F
Barrier: 108 ± 2 kJ/mol
Reaction energy: -108 ± 2 kJ/mol

Reactant: C=P.O=CCF
Product: C=PC(O)CF
Barrier: 140 ± 2 kJ/mol
Reaction energy: -78 ± 2 kJ/mol

Reactant: C=P.O=CCF
Product: F/C=C/OCP
Barrier: 149 ± 2 kJ/mol
Reaction energy: -12 ± 2 kJ/mol

Reactant: C=P.O=CCF
Product: F/C=C\OCP
Barrier: 153 ± 2 kJ/mol
Reaction energy: -16 ± 2 kJ/mol

Reactant: C=P.O=CCF
Product: C=POCCF
Barrier: 174 ± 2 kJ/mol
Reaction energy: -127 ± 2 kJ/mol

Reactant: C=P.O=CCF
Product: FPCC1CO1
Barrier: 184 ± 2 kJ/mol
Reaction energy: -128 ± 2 kJ/mol

Reactant: C=P.O=CCF
Product: CPC(=O)CF
Barrier: 188 ± 2 kJ/mol
Reaction energy: -141 ± 2 kJ/mol

Reactant: C=P.O=CCF
Product: FCC1OCP1
Barrier: 190 ± 2 kJ/mol
Reaction energy: -44 ± 2 kJ/mol

Reactant: CC(C)CC=O.CCO
Product: CCOC(O)CC(C)C
Barrier: 138 ± 2 kJ/mol
Reaction energy: -55 ± 2 kJ/mol

Reactant: CC(C)CC=O.CCO
Product: CC(C)C.CCOC=O
Barrier: 289 ± 2 kJ/mol
Reaction energy: -58 ± 2 kJ/mol

Reactant: CC(C)CC=O.CCO
Product: CC(C)C[C@H](O)[C@@H](C)O
Barrier: 320 ± 2 kJ/mol
Reaction energy: -71 ± 2 kJ/mol

Reactant: CC(C)CC=O.CCO
Product: CC(C)CC(O)CCO
Barrier: 332 ± 2 kJ/mol
Reaction energy: -58 ± 2 kJ/mol

Reactant: CC(C)CC=O.CCO
Product: CC(C)C.O=CCCO
Barrier: 372 ± 2 kJ/mol
Reaction energy: -8 ± 2 kJ/mol

Reactant: C=CCc1cccs1
Product: C1=C[C@]23C[C@@H]2C[C@@H]1S3
Barrier: 271 ± 2 kJ/mol
Reaction energy: +219 ± 2 kJ/mol

Reactant: C=CCc1cccs1
Product: C1=C[C@]23C[C@H]2C[C@H]1S3
Barrier: 271 ± 2 kJ/mol
Reaction energy: +219 ± 2 kJ/mol

Reactant: C=CCc1cccs1
Product: c1csc(C2CC2)c1
Barrier: 274 ± 2 kJ/mol
Reaction energy: +21 ± 2 kJ/mol

Reactant: C=CCc1cccs1
Product: C#C.C=C1CC=CS1
Barrier: 344 ± 2 kJ/mol
Reaction energy: +243 ± 2 kJ/mol

Reactant: C=CCc1cccs1
Product: C=C/C=C1/C=CCS1
Barrier: 389 ± 2 kJ/mol
Reaction energy: +37 ± 2 kJ/mol

Reactant: C=CCc1cccs1
Product: C=CC=C=C/C=C\S
Barrier: 390 ± 2 kJ/mol
Reaction energy: +186 ± 2 kJ/mol

Reactant: C=CCc1cccs1
Product: C=C/C=C1\C=CCS1
Barrier: 397 ± 2 kJ/mol
Reaction energy: +43 ± 2 kJ/mol

Reactant: C=CCc1cccs1
Product: C=CC1C=CC(=C)S1
Barrier: 415 ± 9 kJ/mol
Reaction energy: +61 ± 2 kJ/mol

Reactant: C=CCc1cccs1
Product: C=C1CC12C=CCS2
Barrier: 417 ± 2 kJ/mol
Reaction energy: +160 ± 2 kJ/mol

Reactant: C=CCc1cccs1
Product: C=CCC=C=CC=S
Barrier: 433 ± 2 kJ/mol
Reaction energy: +195 ± 2 kJ/mol

Reactant: C=CCc1cccs1
Product: C=C=CC(=S)CC=C
Barrier: 450 ± 2 kJ/mol
Reaction energy: +187 ± 2 kJ/mol

Reactant: C=CCc1cccs1
Product: c1cc2c(s1)CCC2
Barrier: 450 ± 2 kJ/mol
Reaction energy: -61 ± 2 kJ/mol

Reactant: NO.O=CCF
Product: ONC(O)CF
Barrier: 103 ± 2 kJ/mol
Reaction energy: -75 ± 2 kJ/mol

Reactant: NO.O=CCF
Product: NOC(O)CF
Barrier: 131 ± 2 kJ/mol
Reaction energy: -72 ± 2 kJ/mol

Reactant: NO.O=CCF
Product: CF.O=C[NH2+][O-]
Barrier: 224 ± 2 kJ/mol
Reaction energy: +101 ± 2 kJ/mol

Reactant: CC(=O)c1ccc(F)cc1.c1c[nH]cn1
Product: CC(=O)C1=C[C@H]2C(F)=C[C@@H]1[C@@H]1NC=N[C@@H]12
Barrier: 186 ± 4 kJ/mol
Reaction energy: +84 ± 4 kJ/mol